Calculated start, saddle point and product (electronic energies, gas phase; ±0.6 kcal/mol)

C=N[C@@](C)(OCO)[C@@H](C)N → C/N=C(/C)C(C)N.O=CO (loss of formic acid)

Start (Å)
C 1.72 0.60 -1.25
N 0.86 0.80 -0.34
C 0.26 -0.33 0.35
C 1.24 -1.45 0.66
O -0.23 0.08 1.62
C -0.36 1.46 1.88
O 0.86 2.08 2.16
C -0.96 -0.85 -0.48
C -2.02 0.21 -0.70
N -0.64 -1.45 -1.76
H 2.08 -0.38 -1.54
H 2.12 1.46 -1.78
H 2.07 -1.04 1.22
H 1.62 -1.94 -0.23
H 0.73 -2.19 1.28
H -0.96 1.52 2.79
H -0.86 1.97 1.06
H 1.30 2.19 1.31
H -1.38 -1.64 0.15
H -2.38 0.61 0.24
H -2.86 -0.23 -1.24
H -1.63 1.03 -1.29
H -0.31 -0.75 -2.42
H 0.06 -2.18 -1.69

Saddle point (Å), 43.3 kcal/mol above the start
C 0.52 1.68 -0.76
N 1.25 0.64 -0.34
C 0.58 -0.44 0.11
C 1.47 -1.42 0.82
O -0.32 0.25 1.53
C -0.35 1.54 1.62
O 0.65 2.16 2.34
C -0.61 -1.14 -0.57
C -1.82 -0.32 -1.02
N -0.17 -1.94 -1.72
H -0.41 1.57 -1.32
H 1.07 2.58 -0.98
H 2.22 -0.89 1.40
H 1.99 -2.05 0.09
H 0.88 -2.06 1.48
H -1.31 2.01 1.82
H -0.15 2.00 0.41
H 1.44 1.62 2.22
H -0.97 -1.84 0.18
H -2.12 0.41 -0.27
H -2.64 -1.00 -1.20
H -1.62 0.19 -1.96
H 0.26 -1.34 -2.41
H 0.52 -2.62 -1.44

Product (Å), -20.2 kcal/mol from the start
C 0.56 1.52 -1.16
N 0.71 0.70 0.03
C 0.39 -0.53 0.07
C 0.56 -1.26 1.37
O -1.11 1.23 2.75
C -0.23 2.02 2.98
O 0.86 2.20 2.27
C -0.17 -1.39 -1.06
C -1.66 -1.11 -1.27
N 0.55 -1.36 -2.33
H -0.26 1.22 -1.82
H 1.49 1.50 -1.73
H 0.93 -0.60 2.15
H 1.26 -2.09 1.24
H -0.39 -1.68 1.69
H -0.25 2.70 3.84
H 0.38 2.54 -0.85
H 0.85 1.59 1.46
H -0.09 -2.42 -0.71
H -2.20 -1.17 -0.33
H -2.06 -1.84 -1.97
H -1.82 -0.11 -1.68
H 0.57 -0.43 -2.72
H 1.51 -1.65 -2.21

Changing bonds at start, saddle and product (Å; atoms numbered as listed): C3–O5 1.43, 1.82, 3.54; C6–H17 1.09, 1.31, 3.91; C1–H17 3.72, 1.38, 1.09


C=CCOC/N=C/C → CC1CCCOC=N1

Start (Å)
C -0.14 1.74 2.06
C -0.73 0.91 1.20
C -1.08 -0.51 1.56
O -0.44 -1.48 0.74
C -0.93 -1.54 -0.59
N -0.15 -0.87 -1.60
C 0.96 -0.35 -1.28
C 1.82 0.34 -2.30
H 0.08 2.76 1.79
H 0.14 1.41 3.05
H -1.00 1.25 0.21
H -0.76 -0.73 2.57
H -2.16 -0.65 1.50
H -1.94 -1.13 -0.63
H -0.97 -2.59 -0.87
H 1.33 -0.40 -0.26
H 1.35 0.30 -3.28
H 1.97 1.38 -2.01
H 2.80 -0.13 -2.34

Saddle point (Å), 42.6 kcal/mol above the start
C -0.14 1.19 0.43
C -1.32 0.49 0.73
C -1.20 -0.78 1.54
O -0.63 -1.78 0.67
C -0.82 -1.39 -0.68
N 0.18 -0.79 -1.36
C 1.04 -0.11 -0.60
C 2.08 0.72 -1.29
H -0.21 2.09 -0.16
H 0.64 1.20 1.17
H -2.29 0.95 0.57
H -0.52 -0.67 2.38
H -2.17 -1.12 1.90
H -1.50 -0.37 -0.48
H -1.40 -2.11 -1.25
H 1.34 -0.59 0.33
H 1.65 1.23 -2.15
H 2.50 1.46 -0.60
H 2.90 0.08 -1.63

Product (Å), -24.9 kcal/mol from the start
C -0.12 1.12 0.11
C -1.41 0.48 0.63
C -1.18 -0.85 1.32
O -1.03 -1.95 0.40
C -0.51 -1.75 -0.83
N 0.29 -0.89 -1.27
C 0.90 0.08 -0.35
C 2.08 0.74 -1.05
H -0.35 1.79 -0.72
H 0.35 1.72 0.89
H -1.90 1.15 1.33
H -0.31 -0.82 1.98
H -2.04 -1.13 1.92
H -2.11 0.31 -0.19
H -0.89 -2.52 -1.50
H 1.28 -0.46 0.52
H 1.73 1.26 -1.95
H 2.56 1.45 -0.39
H 2.80 -0.01 -1.35

Changing bonds at start, saddle and product (Å; atoms numbered as listed): C5–H14 1.09, 1.25, 2.69; C1–C7 4.09, 2.03, 1.52; C2–H14 3.00, 1.49, 1.09